Computed reactions, easiest found (gas phase, no zero-point energy; products apart; machine-learned potential, ±2 kJ/mol)

reactant: CC1(O)C=C(Cl)C1
product: C=C(Cl)/C=C(\C)O
barrier: 121 kJ/mol
reaction energy: -40 kJ/mol

reactant: CC1(O)C=C(Cl)C1
product: C=C(Cl)CC(C)=O
barrier: 269 kJ/mol
reaction energy: -72 kJ/mol

reactant: CC1(O)C=C(Cl)C1
product: C=C1C=C(Cl)C1.O
barrier: 301 kJ/mol
reaction energy: 67 kJ/mol

reactant: CC12CCC1=C(N)C2
product: C=C(N)C1=C(C)CC1
barrier: 110 kJ/mol
reaction energy: -130 kJ/mol

reactant: CC12CCC1=C(N)C2
product: CC1(C)CCC1=C=N
barrier: 375 kJ/mol
reaction energy: -91 kJ/mol